Lowest calculated barriers found (electronic energies, gas phase; relative to separate molecules; products apart, ions in contact; closed-shell steps only; from a machine-learned potential)

{
 "reactant": "CC(Cl)C(=O)CCOCCl",
 "reactions_kcal_mol": [
  {
   "product": "C=CC(=O)C(C)Cl.OCCl",
   "reaction_energy": 15,
   "barrier": 62,
   "error": 1
  },
  {
   "product": "C/C(Cl)=C(\\O)CCOCCl",
   "reaction_energy": 7,
   "barrier": 69,
   "error": 1,
   "type": "[1,3] hydrogen shift"
  },
  {
   "product": "CC(Cl)/C(O)=C/COCCl",
   "reaction_energy": 9,
   "barrier": 71,
   "error": 1,
   "type": "[1,3] hydrogen shift"
  },
  {
   "product": "C=O.CC(Cl)C(=O)CCCl",
   "reaction_energy": 12,
   "barrier": 74,
   "error": 1,
   "type": "loss of formaldehyde"
  }
 ]
}
{
 "reactant": "Cl/C=C/C1CC1.N=C1ONCS1",
 "reactions_kcal_mol": [
  {
   "product": "N[C@]1([C@H](Cl)C=C2CC2)ONCS1",
   "reaction_energy": -7,
   "barrier": 51,
   "error": 1,
   "type": "addition"
  },
  {
   "product": "N=C1ON(C(CCl)C2CC2)CS1",
   "reaction_energy": -19,
   "barrier": 54,
   "error": 1,
   "type": "addition"
  }
 ]
}
{
 "reactant": "C=CN(C)CCP",
 "reactions_kcal_mol": [
  {
   "product": "CC1PCCN1C",
   "reaction_energy": -18,
   "barrier": 44,
   "error": 1
  },
  {
   "product": "CN1CCPCC1",
   "reaction_energy": -20,
   "barrier": 58,
   "error": 1
  },
  {
   "product": "C/C=N\\C.C=CP",
   "reaction_energy": 20,
   "barrier": 61,
   "error": 1
  }
 ]
}
{
 "reactant": "C=C(O)C1NN1.N=NC(=S)C=O",
 "reactions_kcal_mol": [
  {
   "product": "N=NC(=S)C(O)CC(=O)C1NN1",
   "reaction_energy": -26,
   "barrier": 22,
   "error": 1,
   "type": "addition"
  },
  {
   "product": "N=NC(C=O)SCC(O)=C1NN1",
   "reaction_energy": -2,
   "barrier": 27,
   "error": 1,
   "type": "addition"
  }
 ]
}
{
 "reactant": "CCN(O)C#CC(C)O",
 "reactions_kcal_mol": [
  {
   "product": "CCN=C=C(O)C(C)O",
   "reaction_energy": -45,
   "barrier": 46,
   "error": 2,
   "type": "[1,3] shift of a group"
  },
  {
   "product": "C=C.CC(O)C=C=NO",
   "reaction_energy": 7,
   "barrier": 49,
   "error": 1,
   "type": "loss of ethylene"
  }
 ]
}
{
 "reactant": "C=C(CCCC)N[SiH2]C(O)F",
 "reactions_kcal_mol": [
  {
   "product": "C=C(CCCC)N[SiH](F)CO",
   "reaction_energy": -50,
   "barrier": 22,
   "error": 1
  },
  {
   "product": "C=C(CCCC)N[SiH2]C=O.F",
   "reaction_energy": 11,
   "barrier": 46,
   "error": 1,
   "type": "loss of hydrogen fluoride"
  },
  {
   "product": "CCCC/C(C)=N\\[SiH2]C(O)F",
   "reaction_energy": -1,
   "barrier": 67,
   "error": 1,
   "type": "[1,3] hydrogen shift"
  },
  {
   "product": "CCCC[C@H]1CO[C@@H](F)[SiH2]N1",
   "reaction_energy": -2,
   "barrier": 78,
   "error": 1
  },
  {
   "product": "C=C(CCCC)[N-][SiH2][OH+]CF",
   "reaction_energy": 36,
   "barrier": 92,
   "error": 1
  }
 ]
}
{
 "reactant": "CC(N)SC(S)S",
 "reactions_kcal_mol": [
  {
   "product": "CC=N.SC(S)S",
   "reaction_energy": 20,
   "barrier": 35,
   "error": 1
  },
  {
   "product": "CC(N)S.S=CS",
   "reaction_energy": 14,
   "barrier": 38,
   "error": 1
  },
  {
   "product": "CC(N)SC=S.S",
   "reaction_energy": 7,
   "barrier": 45,
   "error": 1,
   "type": "loss of hydrogen sulfide"
  }
 ]
}
{
 "reactant": "C/C=N/[C@H]1N=N[C@H]1F",
 "reactions_kcal_mol": [
  {
   "product": "C/C=N/C=C\\F.N#N",
   "reaction_energy": -58,
   "barrier": 29,
   "error": 2,
   "type": "retro-[2+2] cycloaddition"
  }
 ]
}
{
 "reactant": "CS/C=C(/N)C(C)(O)F",
 "reactions_kcal_mol": [
  {
   "product": "CS/C=C(/N)C(C)=O.F",
   "reaction_energy": 6,
   "barrier": 42,
   "error": 1,
   "type": "loss of hydrogen fluoride"
  },
  {
   "product": "C=C(O)/C(N)=C\\SC.F",
   "reaction_energy": 17,
   "barrier": 45,
   "error": 1,
   "type": "loss of hydrogen fluoride"
  },
  {
   "product": "C=C(F)/C(N)=C\\SC.O",
   "reaction_energy": 23,
   "barrier": 77,
   "error": 1,
   "type": "loss of water"
  },
  {
   "product": "C.CS/C=C(/N)C(=O)F",
   "reaction_energy": 3,
   "barrier": 85,
   "error": 1,
   "type": "loss of methane"
  },
  {
   "product": "C/C(O)=C(\\N)C=S.CF",
   "reaction_energy": 20,
   "barrier": 93,
   "error": 2,
   "type": "loss of fluoromethane"
  }
 ]
}
{
 "reactant": "CC#CC(/C=C/O)=C/NC",
 "reactions_kcal_mol": [
  {
   "product": "CC#C/C(C=N)=C/C(C)O",
   "reaction_energy": -7,
   "barrier": 61,
   "error": 1,
   "type": "[1,5] shift of a group"
  }
 ]
}
{
 "reactant": "C=C=C(C(C)=N)C(C)(O)S",
 "reactions_kcal_mol": [
  {
   "product": "C=C=C(C(C)=N)C(C)=S.O",
   "reaction_energy": 14,
   "barrier": 34,
   "error": 1,
   "type": "loss of water"
  },
  {
   "product": "CC#CC(C)=N.CC(O)=S",
   "reaction_energy": 10,
   "barrier": 43,
   "error": 1
  },
  {
   "product": "C=C=C(C(C)=N)C(C)=O.S",
   "reaction_energy": 9,
   "barrier": 48,
   "error": 1,
   "type": "loss of hydrogen sulfide"
  },
  {
   "product": "C=C=CC(C)=N.CC(O)=S",
   "reaction_energy": 11,
   "barrier": 72,
   "error": 1
  },
  {
   "product": "C.C=C=C(C(C)=N)C(O)=S",
   "reaction_energy": 11,
   "barrier": 78,
   "error": 1,
   "type": "loss of methane"
  },
  {
   "product": "C=C=CC(C)=N.CC(=O)S",
   "reaction_energy": 9,
   "barrier": 80,
   "error": 1
  }
 ]
}
{
 "reactant": "N[C@H]1C[C@@H](PO)NN1",
 "reactions_kcal_mol": [
  {
   "product": "N[C@H]1C[C@@H]([P-]O)[NH2+]N1",
   "reaction_energy": 41,
   "barrier": 51,
   "error": 1,
   "type": "[1,3] hydrogen shift"
  },
  {
   "product": "N=CCC(NN)PO",
   "reaction_energy": 17,
   "barrier": 62,
   "error": 1
  },
  {
   "product": "N.OPC1C=CNN1",
   "reaction_energy": 18,
   "barrier": 72,
   "error": 1,
   "type": "loss of ammonia"
  },
  {
   "product": "NC1CC=[NH+]N1.O[PH-]",
   "reaction_energy": 68,
   "barrier": 75,
   "error": 2,
   "type": "dissociation"
  }
 ]
}